Calculated reactions, lowest barriers found (electronic energies, gas phase; relative to separate molecules; products apart, ions in contact; closed-shell steps only; ±0.6 kcal/mol)

From CS(=O)(=O)Cl.Oc1ccccc1
- CS(=O)(O)(Cl)Oc1ccccc1: reaction energy 34 kcal/mol, barrier 41 kcal/mol  (addition)
- C=S(=O)(Cl)OC1C=CC=C(O)C1: reaction energy 60 kcal/mol, barrier 72 kcal/mol  (addition)
- O=S(=O)(Cl)C[C@H]1C=C[C@H](O)C=C1: reaction energy 16 kcal/mol, barrier 77 kcal/mol  (addition)

From NC#CO.O=C=C=C(O)Br
- NC(=C=O)C(=O)/C=C(/O)Br: reaction energy -70 kcal/mol, barrier 5 kcal/mol  (addition)

From CSCN(C)C(C)=O
- C=S.CC(=O)N(C)C: reaction energy 28 kcal/mol, barrier 64 kcal/mol
- C=C(O)N(C)CSC: reaction energy 25 kcal/mol, barrier 68 kcal/mol  ([1,3] hydrogen shift)
- CO/C(C)=N/CSC: reaction energy 18 kcal/mol, barrier 72 kcal/mol  ([1,3] shift of a group)
- C=C([O-])[NH+](C)CSC: reaction energy 42 kcal/mol, barrier 76 kcal/mol  ([1,3] hydrogen shift)
- CO/C(C)=[N+](/C)C[S-]: reaction energy 49 kcal/mol, barrier 83 kcal/mol  ([1,5] shift of a group)
- C=NCSC.CC=O: reaction energy 40 kcal/mol, barrier 91 kcal/mol  (loss of acetaldehyde)

From C=C(C[SiH3])C/N=C1/CCO1
- C=C1C[SiH2]N(C2CCO2)C1: reaction energy -20 kcal/mol, barrier 50 kcal/mol
- C=C.C=C(C[SiH3])CN=C=O: reaction energy -2 kcal/mol, barrier 54 kcal/mol  (retro-[2+2] cycloaddition)
- C=C=C[SiH3].C=NC1CCO1: reaction energy 46 kcal/mol, barrier 76 kcal/mol

From O=S(=O)(Cl)CC(F)(F)F.c1cc[nH]c1
- O=S(O)(Cl)(CC(F)(F)F)n1cccc1: reaction energy 48 kcal/mol, barrier 62 kcal/mol  (addition)
- O=S(O)(Cl)(CC(F)(F)F)C1C=CN=C1: reaction energy 58 kcal/mol, barrier 72 kcal/mol  (addition)
- O=S(O)(CC(F)(F)F)=C1C=CC=[NH+]1.[Cl-]: reaction energy 24 kcal/mol, barrier 74 kcal/mol

From CN.O=S(=O)(Cl)CCF
- CNS(=O)(=O)CCF.Cl: reaction energy -9 kcal/mol, barrier 22 kcal/mol
- CNS(=O)(O)(Cl)CCF: reaction energy 33 kcal/mol, barrier 43 kcal/mol  (addition)
- C[NH+]=S(=O)(O)CCF.[Cl-]: reaction energy 17 kcal/mol, barrier 53 kcal/mol
- CN=S(=O)(O)CCF.Cl: reaction energy 17 kcal/mol, barrier 53 kcal/mol
- C[NH2+]S(=O)([O-])=CCF.Cl: reaction energy 20 kcal/mol, barrier 54 kcal/mol
- CNCCS(=O)(=O)Cl.F: reaction energy -10 kcal/mol, barrier 58 kcal/mol

From Br.CC(C)CS(=O)(=O)Cl
- CC(C)CBr.O=S(O)Cl: reaction energy 2 kcal/mol, barrier 56 kcal/mol

From COC(=O)/C(O)=C/CO
- C=CC(=O)C(=O)OC.O: reaction energy 10 kcal/mol, barrier 34 kcal/mol  (loss of water)
- COC(=O)C(=O)CCO: reaction energy -3 kcal/mol, barrier 52 kcal/mol
- C=C=C(O)C(=O)OC.O: reaction energy 28 kcal/mol, barrier 80 kcal/mol  (loss of water)
- C=C(O)C(=O)OC.C=O: reaction energy 20 kcal/mol, barrier 90 kcal/mol  (loss of formaldehyde)